Isomers by computed energy, kJ/mol (gas phase, no zero-point energy; best shapes found; from a machine-learned potential, ±3 kJ/mol)

CC#CO[C@@](N)(F)[C@@H](C)S < C[C@@H]1[C]O[C@@](N)(F)[C@@H](C)S1 < C[C-]1C2OC(N)(F)C(C)[S+]12
0, 42, 87